Calculated relative energies of isomers, kcal/mol (gas phase, no zero-point energy; best shapes found; from a machine-learned potential, ±0.5 kcal/mol)

isomer,energy
C[C@H]1C[C@@H](O)CP1,0.0
CC(C)P1CCO1,4.5
CC(C)PCC=O,7.7
CC(C)P/C=C/O,13.7
CC(C)P1CC1O,17.0

---

isomer,energy
COCCPc1ccccc1,0.0
CO[C@H]1CPC2=CC=CC[C@@H]21,11.4
COCC/P=C1\C=CC=CC1,29.8